Computed reactions and their energies (gas phase, electronic energies; reactants and products apart; closed-shell steps only; machine-learned potential, ±0.6 kcal/mol)

CCCC(/C(O)=[CH:2]/N)=[CH2:1] → CCCC1=C(O)[CH:2](N)[CH2:1]1 (ring closure (ring of 4)): formed C1–C2; energy change 10 kcal/mol

CCCC(/C(=C/N)[OH:2])=[CH2:1] → CCC/C(=C(\C=[NH2+])[O-:2])[CH3:1] ([1,4] hydrogen shift): broken O2–H3; formed C1–H3; energy change 12 kcal/mol

N/C=C(\O)C(=[CH2:1])[CH2:2][CH2:3][CH3:4] → N/C=C(\O)C([CH3:1])=[CH2:2].[CH2:3]=[CH2:4] (loss of ethylene): broken C2–C3, C4–H5; formed C1–H5; energy change 25 kcal/mol

C[CH2:3]C[C:2](/C(O)=C/N)=[CH2:1] → C[C@H:3]1C[C@@:2]1(/C(O)=C/N)[CH3:1] (rearrangement): broken C3–H4; formed C1–H4, C2–C3; energy change 7 kcal/mol

CBC/C(=C(\C)C#[C:2]S)[CH2:1]C → CBC/C(C(C)=C=[CH:2]S)=[CH:1]\C ([1,5] hydrogen shift): broken C1–H3; formed C2–H3; energy change -3 kcal/mol

CBC/C(=C(\C)C#[C:2]S)[CH2:1]C → CBC/C(C(C)=C=[CH:2]S)=[CH:1]/C ([1,5] hydrogen shift): broken C1–H3; formed C2–H3; energy change 1 kcal/mol

CBC/[C:1](C[CH3:2])=C(\C)C#[C:3]S → CBC[C:1]1(C(C)=C=[CH:3]S)C[CH2:2]1 (rearrangement): broken C2–H4; formed C1–C2, C3–H4; energy change 7 kcal/mol

NC1=[CH:1]CC(=[C:2]=S)[CH2:3][O:4]1 → NC([CH:1]1CC(=[CH2:3])[C:2]1=S)=[O:4] ([3,3] sigmatropic shift): broken C3–O4; formed C1–C2; energy change -17 kcal/mol

NC1=C[CH2:1]C(=[C:2]=S)CO1 → NC1=C[CH:1]=C([CH:2]=S)CO1 ([1,3] hydrogen shift): broken C1–H3; formed C2–H3; energy change -17 kcal/mol

S=C=C1CC=[C:2]([NH2:1])[O:3]C1 → S=C=C(CC=[C:2]=[NH:1])C[OH:3] (rearrangement): broken N1–H4, C2–O3; formed O3–H4; energy change 23 kcal/mol

N[C:1]1=[CH:2]C[C:3](=[C:4]=S)CO1 → N[C@:1]12OC[C@@:3]3(C[C@@H:2]13)[C:4]2=S (rearrangement): formed C1–C4, C2–C3; energy change 62 kcal/mol

C=C(C)[BH:1][OH:2] → C=C(C)[B:1]=[O:2].[H:3][H:4] (loss of hydrogen): broken B1–H3, O2–H4; formed H3–H4; energy change 17 kcal/mol

C[C:2](B[OH:3])=[CH2:1] → C[C:2]1([CH3:1])B[O:3]1 (rearrangement): broken O3–H4; formed C1–H4, C2–O3; energy change 26 kcal/mol

C=[C:1]([CH3:2])[BH:3]O → C=[C:1]=[CH2:2].O[BH2:3] (fragmentation): broken C1–B3, C2–H4; formed B3–H4; energy change 49 kcal/mol

C=[C:1]([CH3:2])[BH:3][OH:4] → C=[CH:1][B:3]=[O:4].[CH4:2] (loss of methane): broken C1–C2, B3–H5, O4–H6; formed C1–H5, C2–H6; energy change 3 kcal/mol

N#C[C:3]1=C([SH:4])C1.NSCO[C:2]#[CH:1] → N#C[C:3]1([C:2](OCSN)=[CH2:1])CC1=[S:4] (addition): broken S4–H5; formed C1–H5, C2–C3; energy change -61 kcal/mol

C[B:1]([OH:2])[C:3]1(C)CC[SiH2]C1=[NH:4] → C[B:1]=[O:2].C[C:3]1=C([NH2:4])[SiH2]CC1 (fragmentation): broken B1–C3, O2–H5; formed N4–H5; energy change 8 kcal/mol

CB(C1(C)CC[SiH2:2][C:3]1=N)[OH:1] → CB1C(C)([CH:3]=N)CC[SiH2:2][O:1]1 (rearrangement): broken O1–H4, Si2–C3; formed O1–Si2, C3–H4; energy change -25 kcal/mol

CB(O)C1(C)CC[SiH2:1]C1=[NH:2] → CB(O)C1(C)CC[SiH:1]=C1[NH2:2] (rearrangement): broken Si1–H3; formed N2–H3; energy change 25 kcal/mol

CB(O)[C:1]1(C)CC[SiH2][C:2]1=[NH:3] → CB(O)[CH:1](C)CC[SiH2][C:2]#[N:3] (rearrangement): broken C1–C2, N3–H4; formed C1–H4; energy change -7 kcal/mol